Computed reactions, easiest found (gas phase, electronic energies; products apart; closed-shell steps only; machine-learned potential, ±2 kJ/mol)

reaction, reaction energy, barrier (kJ/mol)
CC#C[C@H]1CN[C@@]1(O)CN >> CC#CC(CN)C(=O)CN  -42  157
CNC1(C)N(O)C1(C)C >> CNC(C)C(C)(C)N=O  -14  322
FCCO/C=C/Cl >> C=CF.O=CCCl  +28  216
FCCO/C=C/Cl >> C=CO/C=C/Cl.F  +45  278
FCCO/C=C/Cl >> C=CF.O/C=C/Cl  +64  311
FCCO/C=C/Cl >> CC(F)O/C=C/Cl  -46  362
FCCO/C=C/Cl >> F[C@H]1OCC[C@H]1Cl  -113  366